Loss of hydrogen fluoride, calculated barrier and reaction energy (gas phase, no zero-point energy; products apart; closed-shell steps only; from a machine-learned potential, ±0.6 kcal/mol)

(barrier, reaction energy; kcal/mol)
CC(=O)C(CF)C(=S)C(C)C>>C=C(C(C)=O)C(=S)C(C)C.F  60  +11
CC1OCCC(F)(F)O1>>CC1OCC=C(F)O1.F  68  +28
C=C1NC=CC1(N)F>>C=C1NC=CC1=N.F  28  +5
FC(=S)/N=C1\NNO1>>F.S=C=NC1=NNO1  28  +6
CCC(C)(F)N(C)SC>>C=C(CC)N(C)SC.F  38  +18